Lowest calculated barriers found (gas phase, electronic energies; products apart; closed-shell steps only)

From ClC1CPON1
→ C1=NOPC1.Cl: barrier 1.11 ± 0.02 eV, energy change 0.16 ± 0.02 eV  (loss of hydrogen chloride)
→ NC(Cl)CP=O: barrier 1.38 ± 0.09 eV, energy change -1.70 ± 0.02 eV
→ C1=CPON1.Cl: barrier 1.41 ± 0.02 eV, energy change 0.79 ± 0.02 eV  (loss of hydrogen chloride)
→ ClC1C[P-]O[NH2+]1: barrier 2.23 ± 0.02 eV, energy change 2.07 ± 0.02 eV  (hydrogen shift)
→ N=C(Cl)CPO: barrier 2.33 ± 0.02 eV, energy change -1.57 ± 0.02 eV

From CC(CP)C(N)N
→ CC(C=N)CP.N: barrier 2.47 ± 0.02 eV, energy change 0.54 ± 0.02 eV  (loss of ammonia)
→ C[C@@H]1CP[C@H]1N.N: barrier 2.66 ± 0.02 eV, energy change 0.46 ± 0.02 eV  (loss of ammonia)
→ C[C@@H]1CPN[C@H]1N.[H][H]: barrier 2.82 ± 0.02 eV, energy change 0.43 ± 0.02 eV  (loss of hydrogen)
→ C/C(=C/N)CP.N: barrier 3.19 ± 0.02 eV, energy change 0.51 ± 0.02 eV  (loss of ammonia)
→ CCCP.N=CN: barrier 4.09 ± 0.02 eV, energy change 0.41 ± 0.02 eV

From CO[C@@]1(OCO)C[C@H]1C
→ C=O.CO[C@@]1(O)C[C@H]1C: barrier 2.17 ± 0.02 eV, energy change 0.75 ± 0.02 eV  (loss of formaldehyde)
→ C=C(C)C(OC)OCO: barrier 3.23 ± 0.02 eV, energy change -0.26 ± 0.02 eV
→ COC1=CC1C.OCO: barrier 3.58 ± 0.02 eV, energy change 1.93 ± 0.02 eV
→ CO[C@H]1C[C@H]1C.O=CO: barrier 3.87 ± 0.02 eV, energy change -0.12 ± 0.02 eV  (loss of formic acid)

From CC[C@@](C)(OC)[C@@H](C)P
→ C=C(CC)C(C)P.CO: barrier 2.82 ± 0.03 eV, energy change 0.72 ± 0.03 eV  (loss of methanol)
→ CC/C(C)=C(\C)P.CO: barrier 3.05 ± 0.03 eV, energy change 0.67 ± 0.03 eV  (loss of methanol)
→ C.CC[C@@]1(C)OP[C@@H]1C: barrier 3.81 ± 0.03 eV, energy change -0.34 ± 0.03 eV  (loss of methane)

From C#CCC(=C)C(=C)O
→ C#CCC1=C(O)CC1: barrier 1.92 ± 0.01 eV, energy change 0.21 ± 0.01 eV  (ring closure (ring of 4))
→ C=C1CC(=C)C(=C)O1: barrier 2.61 ± 0.01 eV, energy change -1.12 ± 0.01 eV
→ C=C1CC(=C)C(=O)C1: barrier 2.76 ± 0.02 eV, energy change -1.72 ± 0.01 eV

From CC(C)C12[BH-](C1F)[O+]2C
→ COB/C(=C/F)C(C)C: barrier 0.24 ± 0.03 eV, energy change -3.07 ± 0.03 eV
→ CO/C(=C\BF)C(C)C: barrier 1.10 ± 0.03 eV, energy change -3.32 ± 0.03 eV